Calculated start, saddle point and product (gas phase, no zero-point energy; ±1.4 kcal/mol)

CC1(Cl)CO/C1=N\C=S → CC1(Cl)CSC=NC1=O ([1,5] shift of a group)

Reactant (Å):
C -0.70 -1.69 0.87
C -0.81 -0.56 -0.13
Cl -1.38 -1.16 -1.69
C -1.50 0.74 0.33
O -0.22 1.45 0.21
C 0.40 0.33 -0.25
N 1.59 0.13 -0.58
C 2.54 1.13 -0.69
S 2.56 2.30 -1.81
H -1.68 -2.16 1.01
H -0.35 -1.30 1.83
H 0.00 -2.43 0.51
H -1.84 0.75 1.36
H -2.23 1.14 -0.36
H 3.36 1.01 0.02

Transition state (Å), 48.7 kcal/mol above it:
C -0.79 -1.53 0.97
C -0.71 -0.34 0.04
Cl -0.75 -0.87 -1.66
C -1.67 0.73 0.30
O 0.35 1.44 1.10
C 0.57 0.50 0.33
N 1.74 0.12 -0.12
C 2.37 0.67 -1.17
S 1.74 1.84 -2.16
H -1.72 -2.08 0.79
H -0.77 -1.19 2.00
H 0.05 -2.20 0.79
H -2.18 0.81 1.25
H -1.85 1.48 -0.46
H 3.36 0.27 -1.35

Product (Å), at -33.2 kcal/mol:
C -1.33 -1.07 0.98
C -0.28 -0.49 0.05
Cl -0.03 -1.64 -1.31
C -0.75 0.86 -0.50
O 1.17 -0.48 1.94
C 1.05 -0.27 0.76
N 2.13 0.20 -0.01
C 1.92 0.98 -1.00
S 0.44 1.66 -1.60
H -2.26 -1.21 0.44
H -1.49 -0.39 1.82
H -0.99 -2.02 1.38
H -0.95 1.52 0.34
H -1.66 0.72 -1.07
H 2.77 1.29 -1.59

Bond lengths, start to saddle to product (Å; atoms in order): C4–O5 1.46, 2.29, 3.38; C4–S9 4.85, 4.35, 1.81